Calculated reactions, lowest barriers found (gas phase, electronic energies; products apart; ±2 kJ/mol)

reaction, barrier, reaction energy (kJ/mol)
CS[C@@](C)(O)[C@@H](F)[SiH3]>>CC(=O)C(F)[SiH3].CS  193  46
CS[C@@](C)(O)[C@@H](F)[SiH3]>>C/C(O)=C(\F)[SiH3].CS  266  81
CS[C@@](C)(O)[C@@H](F)[SiH3]>>C=C(SC)C(F)[SiH3].O  304  68
CS[C@@](C)(O)[C@@H](F)[SiH3]>>C.CSC(=O)C(F)[SiH3]  369  8